Calculated barriers (electronic energies, gas phase; relative to separate molecules; closed-shell steps only; from a machine-learned potential)

Reactions of CC#CC(=S)CC(N)[SiH3]
- CC=C=C1CC(N)[SiH2]S1: barrier 40.9 ± 0.6 kcal/mol
- CC1=C=C(S)CC(N)[SiH2]1: barrier 45.3 ± 0.6 kcal/mol
- C=C=C=C(S)CC(N)[SiH3]: barrier 54.2 ± 0.6 kcal/mol
- C[C@H]1N[C@H]([SiH3])CC2=C1S2: barrier 74.3 ± 0.7 kcal/mol
- CC#C[C@]1(S)C[C@@H]([SiH3])N1: barrier 82.0 ± 0.7 kcal/mol

* * *

Reactions of C=CSCCN.C=NCC(=S)Cl
- NCCSCCC/N=C/C(=S)Cl: barrier 26.0 ± 0.8 kcal/mol
- C=NCC(S)(Cl)C(=C)SCCN: barrier 66.7 ± 0.8 kcal/mol

* * *

Reactions of CC1(Cl)CC=N1.S=C=C1COO1
- CC1(Cl)CC=[N+]1/C([S-])=C1/COO1: barrier 1.2 ± 0.8 kcal/mol

* * *

Reactions of Cc1ccc(C2OCOO2)cc1
- Cc1ccc(C(O)OC=O)cc1: barrier 40.6 ± 2.1 kcal/mol
- C1=C[C@H]2C[C@H]2C=C1[C@H]1OCOO1: barrier 86.6 ± 2.1 kcal/mol

* * *

Reactions of CO[C@H](O)[C@H](O)[C@H](C)C(C)C
- CC(C)[C@@H](C)[C@@H](O)C=O.CO: barrier 48.2 ± 0.4 kcal/mol
- COC(O)/C=C(\C)C(C)C.O: barrier 74.9 ± 0.4 kcal/mol
- CO[C@@H]1O[C@@]1(O)[C@H](C)C(C)C.[H][H]: barrier 75.3 ± 0.4 kcal/mol
- CO/C(O)=C/C(C)C(C)C.O: barrier 84.8 ± 0.4 kcal/mol
- C.CO[C@H](O)[C@H](O)C=C(C)C: barrier 93.6 ± 2.1 kcal/mol

* * *

Reactions of CC/N=C(\C#CF)SC
- C/C=N/C(=C=CF)SC: barrier 33.0 ± 0.6 kcal/mol
- C=S.CCN=C=C=CF: barrier 43.0 ± 0.6 kcal/mol
- C=NC(=C=C(C)F)SC: barrier 64.1 ± 0.6 kcal/mol
- CSC1=C=C(F)CCN1: barrier 92.8 ± 0.7 kcal/mol